Computed barriers and reaction energies (electronic energies, gas phase; reactants and products apart; from a machine-learned potential, ±0.6 kcal/mol)

reactant: C/[CH:2]=N\C=[CH2:1].C1CC[SiH2:3]C1
product: C[CH:2](/N=C/[CH3:1])[SiH:3]1CCCC1
bonds: broken Si3–H4; formed C1–H4, C2–Si3
barrier: 52 kcal/mol
reaction energy: -32 kcal/mol

---

reactant: CC1=NN[C:1]2(OC[BH:2]2)[NH:3]1
product: CC1=NN[C:1]2=[O+]C[BH-:2]2[NH:3]1
bonds: broken C1–N3; formed B2–N3
barrier: 8 kcal/mol
reaction energy: -27 kcal/mol

reactant: CC1=NN[C:1]2(N1)[BH:2][CH2:3][O:4]2
product: Cc1n[nH][c:1]([BH2-:2][CH:3]=[O:4])[nH+]1
bonds: broken C1–O4, C3–H5; formed B2–H5
barrier: 9 kcal/mol
reaction energy: -52 kcal/mol

---

reactant: C/C(=N/C=[CH2:1])[CH:2](C)C
product: CC(/N=C\[CH3:1])=[C:2](C)C
bonds: broken C2–H3; formed C1–H3
barrier: 41 kcal/mol
reaction energy: -1 kcal/mol

reactant: C=C/[N:1]=C(\C(C)C)[CH3:2]
product: C=C[NH:1]C(C(C)C)=[CH2:2]
bonds: broken C2–H3; formed N1–H3
barrier: 65 kcal/mol
reaction energy: 2 kcal/mol

reactant: C=[CH:1]/N=C(/C)[CH:2](C)[CH3:3]
product: C=[C:1]=N/C(C)=[CH:2]/C.[CH4:3]
bonds: broken C1–H4, C2–C3; formed C3–H4
barrier: 82 kcal/mol
reaction energy: 25 kcal/mol

---

reactant: C[N:1]([NH2:2])[CH2:3]C(C#N)=[S:4]
product: C[N:1]=[NH:2].N#CC(=[CH2:3])[SH:4]
bonds: broken N1–C3, N2–H5; formed S4–H5
barrier: 27 kcal/mol
reaction energy: 13 kcal/mol

reactant: N#CC([CH2:3][N:2](N)[CH3:1])=[S:4]
product: N#CC(=[CH2:3])[SH:4].N[N:2]=[CH2:1]
bonds: broken C1–H5, N2–C3; formed S4–H5
barrier: 30 kcal/mol
reaction energy: 10 kcal/mol

reactant: CN([NH2:1])[CH2:2]C(C#N)=[S:3]
product: CN([NH2:1])/[CH:2]=C(/C#N)[SH:3]
bonds: broken N1–H4, C2–H5; formed N1–H5, S3–H4
barrier: 45 kcal/mol
reaction energy: -6 kcal/mol

reactant: CN(CC(=S)[C:2]#[N:3])[NH2:1]
product: CN1CC(=S)[C:2](=[NH:3])[NH:1]1
bonds: broken N1–H4; formed N1–C2, N3–H4
barrier: 63 kcal/mol
reaction energy: -10 kcal/mol